Calculated reactions, lowest barriers found (gas phase, electronic energies; products apart; closed-shell steps only)

Reactions of SC1CCC=C1Br
→ BrC1=CCC=C1.S: activation energy 212 ± 2 kJ/mol, reaction energy +73 ± 2 kJ/mol
→ Br[C@@]12CCC[C@@H]1S2: activation energy 239 ± 2 kJ/mol, reaction energy -15 ± 2 kJ/mol
→ S[C@]1(Br)[C@@H]2CC[C@@H]21: activation energy 295 ± 9 kJ/mol, reaction energy +135 ± 2 kJ/mol
→ CC/C=C(/Br)C=S: activation energy 330 ± 2 kJ/mol, reaction energy +63 ± 2 kJ/mol
→ S=CCC/C=C/Br: activation energy 340 ± 2 kJ/mol, reaction energy +80 ± 2 kJ/mol

---

Reactions of CC(=C\N)/C(O)=C\F
→ CC1=C(O)[C@@H](F)[C@H]1N: activation energy 151 ± 2 kJ/mol, reaction energy +9 ± 2 kJ/mol
→ C/C(=C\N)C(=O)CF: activation energy 197 ± 2 kJ/mol, reaction energy -70 ± 2 kJ/mol
→ CC(C=N)/C(O)=C\F: activation energy 294 ± 2 kJ/mol, reaction energy +5 ± 2 kJ/mol

---

Reactions of C#CC1=CCCC1C(=C)C
→ C#C[C@@]12C=CC[C@@H]1C2(C)C: activation energy 208 ± 2 kJ/mol, reaction energy +29 ± 2 kJ/mol

---

Reactions of C=C=C1S[C@@H](P)S[C@@]1(C)Cl
→ C=C(Cl)C1=C(C)SC(P)S1: activation energy 132 ± 3 kJ/mol, reaction energy -74 ± 3 kJ/mol
→ C=CC(=S)C(C)(Cl)SC=P: activation energy 140 ± 3 kJ/mol, reaction energy +6 ± 3 kJ/mol
→ C#CC1=C(C)SC(P)S1.Cl: activation energy 163 ± 3 kJ/mol, reaction energy +45 ± 3 kJ/mol
→ C=C(Cl)SC(P)SC#CC: activation energy 247 ± 3 kJ/mol, reaction energy +86 ± 3 kJ/mol
→ C=C=C(SC=P)C(C)(S)Cl: activation energy 260 ± 3 kJ/mol, reaction energy +65 ± 3 kJ/mol
→ C#C/C(SC(P)S)=C(/C)Cl: activation energy 282 ± 3 kJ/mol, reaction energy +71 ± 3 kJ/mol
→ C=C1C(=S)C1(C)Cl.PC=S: activation energy 288 ± 3 kJ/mol, reaction energy +216 ± 3 kJ/mol

---

Reactions of O=C(O)CC1C=CCC1
→ O=C1C[C@@H]2CCC[C@@H]2O1: activation energy 249 ± 2 kJ/mol, reaction energy -38 ± 2 kJ/mol
→ OC1(O)C[C@@H]2CC=C[C@@H]21: activation energy 255 ± 2 kJ/mol, reaction energy +108 ± 2 kJ/mol
→ O=C1C[C@@H]2CC[C@@H](C2)O1: activation energy 273 ± 2 kJ/mol, reaction energy -21 ± 2 kJ/mol
→ C1=CCC=C1.CC(=O)O: activation energy 297 ± 2 kJ/mol, reaction energy +77 ± 2 kJ/mol
→ OC1=C[C@@H]2CC[C@@H](C2)O1: activation energy 301 ± 2 kJ/mol, reaction energy +62 ± 2 kJ/mol
→ OC(O)=CC1C=CCC1: activation energy 317 ± 2 kJ/mol, reaction energy +107 ± 2 kJ/mol
→ CC1C=CCC1.O=C=O: activation energy 324 ± 2 kJ/mol, reaction energy -19 ± 2 kJ/mol
→ OC1=C[C@@H]2CCC[C@@H]2O1: activation energy 332 ± 2 kJ/mol, reaction energy +59 ± 2 kJ/mol
→ CC/C=C\C=C\C(=O)O: activation energy 395 ± 2 kJ/mol, reaction energy +46 ± 2 kJ/mol

---

Reactions of CC(C)(C)C1=CCCC1C(=O)O
→ CC(C)(C)C1=CCCC1.O=C=O: activation energy 183 ± 2 kJ/mol, reaction energy -18 ± 2 kJ/mol
→ CC(C)(C)[C@@H]1[C@@H]2CC[C@H]1C(=O)O2: activation energy 315 ± 2 kJ/mol, reaction energy +14 ± 2 kJ/mol